Calculated reactions, lowest barriers found (gas phase, electronic energies; reactants and products apart; machine-learned potential)

{"reactant": "CN(C)C=O.Cl", "reactions_kj_mol": [{"product": "CN(C)C(O)Cl", "reaction_energy": 12, "barrier": 36, "error": 2, "type": "addition"}, {"product": "CCl.CNC=O", "reaction_energy": 8, "barrier": 283, "error": 2}]}

{"reactant": "CBC.OB(O)c1ccco1", "reactions_kj_mol": [{"product": "CB(C)OB(O)c1ccco1.[H][H]", "reaction_energy": -93, "barrier": 90, "error": 3}, {"product": "CB(C)C1(B(O)O)C=CCO1", "reaction_energy": -34, "barrier": 139, "error": 3, "type": "addition"}, {"product": "CB(C)[C@H]1C=C[C@H](B(O)O)O1", "reaction_energy": -12, "barrier": 157, "error": 3, "type": "addition"}, {"product": "CB[C@H]1OC(B(O)O)=C[C@H]1C", "reaction_energy": -1, "barrier": 167, "error": 3}, {"product": "CBC[C@H]1C=C[C@H](B(O)O)O1", "reaction_energy": 25, "barrier": 227, "error": 3, "type": "addition"}, {"product": "C[BH-]1CC2(B(O)O)C=CC[O+]12", "reaction_energy": 9, "barrier": 257, "error": 3}, {"product": "CBCC1CC=C(B(O)O)O1", "reaction_energy": -15, "barrier": 363, "error": 3, "type": "addition"}]}

{"reactant": "C/C(CCN)=N\\C(=N)N", "reactions_kj_mol": [{"product": "C=C(C)NC(=N)N.C=N", "reaction_energy": 119, "barrier": 199, "error": 3}, {"product": "C/C(CCN)=[NH+]\\C(=N)[NH-]", "reaction_energy": 126, "barrier": 207, "error": 3, "type": "[1,3] hydrogen shift"}, {"product": "C[C@]1(N=C(N)N)C[C@H]1N", "reaction_energy": 45, "barrier": 214, "error": 3}, {"product": "C=C/C(C)=N/C(=N)N.N", "reaction_energy": 64, "barrier": 272, "error": 3, "type": "loss of ammonia"}, {"product": "C=C(C)/N=C(/N)NCN", "reaction_energy": 41, "barrier": 280, "error": 3, "type": "[1,5] shift of a group"}, {"product": "C/C(CCN)=N\\C#N.N", "reaction_energy": 69, "barrier": 292, "error": 3, "type": "loss of ammonia"}, {"product": "C/C(=C/CN)NC(=N)N", "reaction_energy": 13, "barrier": 301, "error": 3, "type": "[1,3] hydrogen shift"}]}

{"reactant": "CSCC1=CCCOS1", "reactions_kj_mol": [{"product": "C=C1CCCOS1.C=S", "reaction_energy": 132, "barrier": 187, "error": 3}, {"product": "CSCC(=S)CCC=O", "reaction_energy": -37, "barrier": 249, "error": 3}, {"product": "C=C/C=C(/CSC)SO", "reaction_energy": 29, "barrier": 263, "error": 3}, {"product": "CSC/C(S)=C/CC=O", "reaction_energy": -33, "barrier": 269, "error": 9}]}